[R]CN=C=S with hydrogen chloride (addition): computed barriers for 16 substituents R (gas phase, electronic energies; relative to separate molecules; lowest routes found)

R = chloro: Cl.S=C=NCCl → S=C(Cl)NCCl

barrier, reaction energy (kcal/mol)
R = ethyl, 24.3 ± 0.5, -7.9 ± 0.5
R = methyl, 24.7 ± 0.4, -8.4 ± 0.4
R = methoxy, 24.8 ± 0.5, -9.2 ± 0.5
R = methylthio, 28.4 ± 0.5, -8.9 ± 0.5
R = 2-furyl, 24.9 ± 0.7, -9.7 ± 0.7
R = methoxymethyl, 25.9 ± 0.6, -7.9 ± 0.6
R = difluoromethyl, 25.9 ± 0.6, -10.2 ± 0.6
R = silyl, 25.3 ± 0.4, -8.2 ± 0.4
R = hydroxymethyl, 26.6 ± 0.5, -6.8 ± 0.5
R = 4-fluorophenyl, 24.2 ± 0.8, -9.4 ± 0.8
R = H, 24.9 ± 0.3, -8.9 ± 0.4
R = phenoxy, 27.8 ± 0.8, -7.7 ± 0.8
R = mercapto, 25.4 ± 0.4, -10.8 ± 0.4
R = aminomethyl, 25.4 ± 0.5, -10.0 ± 0.5
R = chloro, 26.9 ± 0.4, -10.1 ± 0.4
R = cyclopropyl, 24.8 ± 0.6, -8.8 ± 0.6